Calculated reaction energies (gas phase, no zero-point energy; reactants and products apart; closed-shell steps only)

C#CC(F)=[NH:3].O=[C:1](CCBr)[Br:2]>>C#C/C(F)=[N:3]\[C:1](=O)CCBr.[BrH:2]
broken C1-Br2, N3-H4; formed C1-N3, Br2-H4
ΔE -0.5 ± 0.8 kcal/mol

BrC[CH2:2]C(Br)=[O:1].C#C[C:3](F)=[NH:4]>>C#C[C:3](F)([O:1]/C(Br)=[CH:2]\CBr)[NH2:4]
broken C2-H5; formed O1-C3, H5-N4
ΔE +8.4 ± 0.8 kcal/mol

BrCC[C:2](Br)=[O:1].C#CC(F)=[NH:3]>>C#C/C(F)=[N:3]\[C:2](Br)(CCBr)[OH:1]
broken N3-H4; formed O1-H4, C2-N3
ΔE -2.4 ± 0.8 kcal/mol

BrC[CH2:2]C(Br)=[O:1].N=C(F)[C:4]#[CH:3]>>N=C(F)[C:4]([O:1]/C(Br)=[CH:2]\CBr)=[CH2:3]
broken C2-H5; formed O1-C4, H5-C3
ΔE -14.8 ± 0.8 kcal/mol

BrC[CH2:2]C(Br)=[O:1].N=C(F)[C:4]#[CH:3]>>N=C(F)/[CH:4]=[CH:3]/[O:1]/C(Br)=[CH:2]\CBr
broken C2-H5; formed O1-C3, H5-C4
ΔE -16.5 ± 0.8 kcal/mol

Cc1c[cH:1][nH:2]c1F>>CC1=C[CH2:1][N:2]=C1F
broken N2-H3; formed C1-H3
ΔE +2.6 ± 0.5 kcal/mol

Cc1cc[nH:1][c:2]1F>>CC1=CC=[N:1][CH:2]1F
broken N1-H3; formed C2-H3
ΔE +11.6 ± 0.5 kcal/mol

Cc1cc[nH:1][c:2]1[F:3]>>CC1=[C:2]=[N:1]C=C1.[FH:3]
broken N1-H4, C2-F3; formed F3-H4
ΔE +87.7 ± 2.1 kcal/mol

N[C@@H]1[C@@H]2CO[C@H:1]1[CH2:2]2>>N[C@@H]1[C@@H]([CH3:2])CO[C:1]1
broken C1-C2, C1-H3; formed C2-H3
ΔE +26.8 ± 0.5 kcal/mol

C1[C@@H]2O[CH2:4][C@H:3]1[C@H:2]2[NH2:1]>>C1C([CH-:2][NH3+:1])O[CH:4]=[CH:3]1
broken C2-C3, C4-H5; formed N1-H5
ΔE +43.4 ± 0.5 kcal/mol

N[C@@H]1[C@@H]2C[O:1][C@H:2]1[CH2:3]2>>N[C@@H]1[C@H](C[OH:1])[CH:3]=[CH:2]1
broken O1-C2, C3-H4; formed O1-H4
ΔE +4.9 ± 0.5 kcal/mol

N[C@@H]1[C@@H]2[CH2:1]O[C@H:2]1[CH2:3]2>>N[C@@H]1[C@@H]([CH3:3])[CH:1]=[O+][CH-:2]1
broken C1-H4, C2-C3; formed C3-H4
ΔE +34.0 ± 0.5 kcal/mol

C1O[C@H]2C[C@@H:3]1[C@H:2]2[NH2:1]>>C1OC([CH:2]=[NH:1])C[CH2:3]1
broken N1-H4, C2-C3; formed C3-H4
ΔE -15.4 ± 0.5 kcal/mol

CCC/C(N(C)C)=[CH:1]\[CH2:2][OH:3]>>CCCC(N(C)C)=[CH2:1].[CH2:2]=[O:3]
broken C1-C2, O3-H4; formed C1-H4
ΔE +17.7 ± 0.7 kcal/mol

C=CN1[C@]2(OC)CN[C@H:1]1[S:2]2>>C=CN1C(OC)([S-:2])C[NH+]=[CH:1]1
broken C1-S2
ΔE -6.6 ± 0.7 kcal/mol

C=C[N:1]1[C@H:2]2NC[C@:3]1(OC)[S:4]2>>C=C/[N:1]=[C:3](\CN[CH:2]=[S:4])OC
broken N1-C2, C3-S4
ΔE -22.6 ± 0.7 kcal/mol

C=C[N:1]1[C@H:2]2NC[C@:3]1(OC)[S:4]2>>C=C/[N:1]=[C:3](/CN[CH:2]=[S:4])OC
broken N1-C2, C3-S4
ΔE -25.0 ± 0.7 kcal/mol

CC(=N)[C:1]12[C-](C)[S+:3]1[O:2]2>>CC(=N)[C:1](C(C)=[S:3])=[O:2]
broken C1-S3, O2-S3
ΔE -21.9 ± 0.6 kcal/mol

CC(C12O[S+]1[C-]2[CH3:2])=[NH:1]>>C[C-](C12O[S+]1C2=[CH2:2])[NH2:1]
broken C2-H3; formed N1-H3
ΔE +9.2 ± 0.6 kcal/mol

CC(=[NH:1])[C:2]12[C-](C)[S+:4]1[O:3]2>>CC1=[C:2](C(C)=[S:4])[O:3][NH:1]1
broken C2-S4, O3-S4; formed N1-O3
ΔE +29.9 ± 0.6 kcal/mol

CC(=[NH:1])[C:2]12O[S+:3]1[C-:4]2C>>CC1=[NH+:1][C:4](C)=[C:2]1O[S-:3]
broken C2-S3, S3-C4; formed N1-C4
ΔE +64.5 ± 2.1 kcal/mol

CC(=N)[C:1]12O[S+:2]1[C-:3]2[CH3:4]>>CC(=N)[C:1](O[SH:2])=[C:3]=[CH2:4]
broken C1-S2, S2-C3, C4-H5; formed S2-H5
ΔE +24.5 ± 0.6 kcal/mol

C[C-]1[C:3]2([C:2](=N)[CH3:1])[O:4][S+:5]12>>CC([C:3](=[C:2]=N)[O:4][CH3:1])=[S:5]
broken C1-C2, C3-S5, O4-S5; formed C1-O4
ΔE +8.5 ± 0.6 kcal/mol

C/[CH:1]=C(\C=O)[NH:2]N>>C[CH2:1]/C(C=O)=[N:2]/N
broken N2-H3; formed C1-H3
ΔE -9.1 ± 0.5 kcal/mol

FC(=[O:1])[N:2]1C[CH:4]=C[CH2:3]1>>FC1=[N:2]C[CH:4](C=[CH2:3])[O:1]1
broken N2-C3; formed O1-C4
ΔE +26.0 ± 0.6 kcal/mol

O=[C:1](N1CC=C[CH2:3]1)[F:2]>>O=[C:1]1N2CC=C[CH:3]21.[FH:2]
broken C1-F2, C3-H4; formed C1-C3, F2-H4
ΔE +51.2 ± 0.6 kcal/mol

O=[C:1](F)[N:2]1CC=C[CH2:3]1>>C1=C[CH:3]=[N:2]C1.O=[CH:1]F
broken C1-N2, C3-H4; formed C1-H4
ΔE +27.3 ± 0.6 kcal/mol

O=[C:1]([F:2])[N:3]1CC=C[CH2:4]1>>O=[C:1]=[N:3]C/C=C\[CH2:4][F:2]
broken C1-F2, N3-C4; formed F2-C4
ΔE +22.1 ± 0.6 kcal/mol